Calculated reactions, lowest barriers found (electronic energies, gas phase; reactants and products apart; closed-shell steps only; machine-learned potential)

Start: CSC1C=NO1.FC1(S)N2C3(Cl)C=P213
* CS/C=C/N=O.FC1(S)N2C(Cl)=CP21, Ea = 18.1 ± 1.0 kcal/mol   ΔE -1.2 ± 1.0 kcal/mol

Start: CC1(SN)CC1=O
* CC(=S)CC(N)=O, Ea = 29.2 ± 0.5 kcal/mol   ΔE -50.4 ± 0.5 kcal/mol
* C=C(C)SN.[C-]#[O+], Ea = 38.2 ± 2.1 kcal/mol   ΔE -19.5 ± 0.5 kcal/mol  (retro-[2+1] cycloaddition)
* C=C(C)C(=O)SN, Ea = 39.0 ± 0.5 kcal/mol   ΔE -32.1 ± 0.5 kcal/mol

Start: CCC(CF)=C1CC1
* C=C(C)/C(=C/F)CC, Ea = 56.4 ± 2.1 kcal/mol   ΔE -20.7 ± 0.6 kcal/mol
* C=C/C=C(/CC)CF, Ea = 77.9 ± 2.1 kcal/mol   ΔE -17.9 ± 0.6 kcal/mol
* CCC1=C(CC)C1F, Ea = 83.6 ± 2.1 kcal/mol   ΔE 2.3 ± 0.6 kcal/mol

Start: BC(=C)/C=C\C.NC(O)OCF
* B/C(=C/CC)COC(N)OCF, Ea = 41.3 ± 0.9 kcal/mol   ΔE -14.1 ± 0.8 kcal/mol  (addition)
* BC(=C)[C@@H](CC)O[C@H](N)OCF, Ea = 54.7 ± 0.8 kcal/mol   ΔE -15.2 ± 0.8 kcal/mol  (addition)
* BC(=C)[C@@H](CC)N[C@H](O)OCF, Ea = 68.7 ± 0.8 kcal/mol   ΔE -16.4 ± 0.8 kcal/mol  (addition)